Isomers, calculated energies in eV (gas phase, no zero-point energy; best shapes found; machine-learned potential, ±0.03 eV)

| isomer | energy |
|---|---|
| C=CC1CC=CSC1 | 0.00 |
| C=C[C@@H]1S[C@@H]1/C=C\C | 0.69 |
| C=C/C=C/SCC=C | 0.81 |
| C=CCC(C=C)C=S | 0.98 |
| C=CCSC1C=CC1 | 1.35 |

| isomer | energy |
|---|---|
| CC1=C(N)C(O)CCO1 | 0.00 |
| C[C@@H]1OCC[C@H]2O[C@@]12N | 0.56 |
| C=CC(O)/C(N)=C(/C)O | 0.66 |
| C/C(=C\N)OCCC=O | 0.75 |
| CC(=C=N)OCC[CH-][OH2+] | 5.00 |

| isomer | energy |
|---|---|
| NC(=O)C1CC=CSC1 | 0.00 |
| C=CCS/C=C/C(N)=O | 0.90 |
| C=CCC(C=S)C(N)=O | 0.95 |
| C=CCS/C=C/C(=N)O | 1.38 |
| C=CCSC=C=C(N)O | 2.74 |

| isomer | energy |
|---|---|
| O=[N+]([O-])[C@@H]1CCC[C@@H](OS(=O)(=O)O)C1 | 0.00 |
| O=NO[C@@H]1CCC[C@@H](OS(=O)(=O)O)C1 | 0.08 |
| O=S(=O)(O)O[C@@H]1C[C@@H]2C[C@H](C1)N(O)O2 | 0.45 |
| O=S(=O)(O)OC1CCC/C(=[N+](\[O-])O)C1 | 0.55 |
| O=S(=O)(O)OC1CCC/C=[N+](/[O-])OC1 | 1.35 |